Calculated reactions, lowest barriers found (electronic energies, gas phase; products apart, ions in contact; closed-shell steps only)

Reactions of CC(=O)OC(CC(F)F)c1ccc(C)cc1

| product | reaction energy (kcal/mol) | barrier (kcal/mol) |
|---|---|---|
| CC(=O)OC1C=C(C)C=C/C1=C\CC(F)F | 30 ± 1 | 57 ± 1 |

Reactions of CC(=[OH+])C(=O)O

| product | reaction energy (kcal/mol) | barrier (kcal/mol) |
|---|---|---|
| CC(=O)C(O)=[OH+] | 0 ± 1 | 7 ± 1 |
| CC(=O)C(=O)[OH2+] | 19 ± 1 | 21 ± 1 |
| C=C(O)C(O)=[OH+] | -2 ± 1 | 38 ± 1 |
| C=C(O)C#[O+].O | 25 ± 1 | 49 ± 1 |

Reactions of C=C1OC[C@@H](S)[C@](N)([SiH3])C1=C

| product | reaction energy (kcal/mol) | barrier (kcal/mol) |
|---|---|---|
| C=C1[C@]2(C)OC[C@@H](S2)[C@]1(N)[SiH3] | -12 ± 1 | 42 ± 1 |
| C=C1OC[C@@H](S)[C@]2(N)[SiH2][C@]12C | 8 ± 1 | 48 ± 1 |
| C=C(O/C=C/S)/C(C)=C(/N)[SiH3] | 11 ± 1 | 64 ± 1 |
| C=C(OCC=S)C(=C)C(N)[SiH3] | 23 ± 1 | 68 ± 1 |
| C=C1OC=CC(N)([SiH3])C1=C.S | 16 ± 1 | 68 ± 1 |
| C=C1OC[C@H]2SC[C@H]1[C@@]2(N)[SiH3] | 66 ± 1 | 87 ± 1 |
| C=C(OCCS)C(=C)C(=N)[SiH3] | 13 ± 1 | 96 ± 1 |

Reactions of CS[C@@]1(Br)C[C@H]1C

| product | reaction energy (kcal/mol) | barrier (kcal/mol) |
|---|---|---|
| Br.CSC1=CC1C | 41 ± 1 | 47 ± 1 |
| C=C(SC)C(C)Br | -9 ± 1 | 48 ± 1 |
| Br.CSC1=C(C)C1 | 39 ± 1 | 49 ± 1 |
| CSC(Br)=C(C)C | -9 ± 1 | 65 ± 2 |
| CCC(C)C(=S)Br | -12 ± 1 | 83 ± 2 |
| CC1C=C1Br.CS | 51 ± 1 | 87 ± 1 |
| CC[C@]1(Br)S[C@@H]1C | -12 ± 1 | 99 ± 2 |

Reactions of CNC(N)CCCl

| product | reaction energy (kcal/mol) | barrier (kcal/mol) |
|---|---|---|
| CN.N=CCCCl | 18 ± 1 | 54 ± 1 |
| C/N=C/CCCl.N | 12 ± 1 | 60 ± 1 |
| C=CC(N)NC.Cl | 20 ± 1 | 61 ± 1 |

Reactions of C#CCCOC=O

| product | reaction energy (kcal/mol) | barrier (kcal/mol) |
|---|---|---|
| C#CC=C.O=CO | 14 ± 1 | 52 ± 1 |
| C=C=CC=O.C=O | 28 ± 1 | 64 ± 1 |
| C1=C2CCOC2O1 | 24 ± 1 | 75 ± 1 |
| C1=CCOCOC=1 | 33 ± 1 | 77 ± 1 |
| C#CCC.O=C=O | -20 ± 1 | 85 ± 1 |

Reactions of [OH+]=CCC(F)F

| product | reaction energy (kcal/mol) | barrier (kcal/mol) |
|---|---|---|
| OC(F)C[CH+]F | 26 ± 1 | 28 ± 1 |
| F.[OH+]=C/C=C\F | 2 ± 1 | 47 ± 1 |
| C=C[OH+]C(F)F | 26 ± 1 | 54 ± 1 |
| [H][H].[OH+]=C=CC(F)F | 65 ± 1 | 78 ± 1 |
| [H][H].[O+]#CCC(F)F | 26 ± 1 | 87 ± 1 |

Reactions of CCC(=C=C=N)C(C)C

| product | reaction energy (kcal/mol) | barrier (kcal/mol) |
|---|---|---|
| C=CC.CCC#CC=N | 21 ± 1 | 57 ± 1 |
| CC/C(=C\C#N)C(C)C | -38 ± 1 | 71 ± 1 |